Loss of methane, calculated reaction energy (electronic energies, gas phase; products apart; closed-shell steps only; machine-learned potential, ±0.6 kcal/mol)

(reaction energy; kcal/mol)
C[SiH](S)CCC(C)(C)O → C.CC(C)(O)CC[SiH]=S: 24.6
CC/C(S)=C(\S)Cl → C.C=C(S)C(=S)Cl: 16.7
CS/C=C(\C)Br → C.C=C(Br)C=S: 19.4
CC1CCCN=N1 → C.C1=NN=CCC1: 12.0
CC[C@@H](F)[C@@H](S)[C@](C)(N)O → C.CC[C@@H](F)[C@@H](S)C(N)=O: -5.8
CSC1=C(C)CN[SiH]1C → C.CSc1[siH][nH]cc1C: 35.6
CSC1=C(C)CN[SiH]1C → C.CSC1=C(C)CN=[SiH]1: 52.5
C=C[C@@](C)(O)[C@@](C)(O)Cl → C.C=CC(=O)C(C)(O)Cl: 9.6
CO[C@@]1(C)C[C@H](C)[SiH2]N1 → C.COC1=N[SiH2]C(C)C1: 6.9
CC1C=CCC(C)(C)C1 → C.C[C@]12CC=C[C@H](C1)C2: 28.5